Easiest calculated reactions found for C=C(C)CCBr, by partner (gas phase, no zero-point energy; relative to separate molecules; from a machine-learned potential, ±0.7 kcal/mol)

| partner | products | barrier (kcal/mol) | reaction energy (kcal/mol) |
|---|---|---|---|
| methanol | COC(C)(C)CCBr | 48.7 | -18.2 |
| nitrone | CN1CCC(C)(CCBr)O1 | 13.7 | -34.3 |
| 1,3-butadiene | C=CC(C)CC(=C)CCBr | 39.5 | -20.6 |
| formonitrile oxide | CC1(CCBr)CC=NO1 | 13.7 | -47.8 |
| methyl vinyl ether | COC(C)C/C(C)=C\CBr | 37.5 | -23.8 |